Computed reactions and their energies (gas phase, no zero-point energy; products apart; from a machine-learned potential, ±0.7 kcal/mol)

Reactions of C/C=N/CC(O)(C=O)CC
1. C=NC(C)O/C=C(/O)CC; ΔE 21.1 kcal/mol
2. CC[C@]1(C=O)CN[C@@H](C)O1; ΔE -5.4 kcal/mol
3. C/C=N/C[C@]1(CC)O[C@@H]1O; ΔE 16.2 kcal/mol
4. CC[C@]1(O)C=N[C@H](C)OC1; ΔE -2.0 kcal/mol
5. C/C=N/CC(=O)CC.C=O; ΔE 21.0 kcal/mol

* * *

Reactions of OC1C=NCC2(COC2)O1
1. O=C/C=N\CC1(O)COC1; ΔE 10.7 kcal/mol
2. C1=COC2(C=N1)COC2.O; ΔE 14.3 kcal/mol
3. C=C1CN=CC(O)O1.C=O; ΔE 10.1 kcal/mol
4. C1N[C@H]2O[C@H]2OC12COC2; ΔE 13.0 kcal/mol
5. OC[C@]12CN=C[C@H](OC1)O2; ΔE -17.6 kcal/mol
6. OC(O)/C=N\CC1=COC1; ΔE 20.5 kcal/mol
7. C1=COC2(CN=1)COC2.O; ΔE 58.5 kcal/mol
8. C=NCC1(OC=O)COC1; ΔE -1.8 kcal/mol